Computed reactions, easiest found (gas phase, electronic energies; relative to separate molecules)

reactant: C1=CCC=C1.NCc1ccc(N)cc1
product: NCC1=C[C@@H]2C(N)=C[C@H]1[C@H]1CC=C[C@H]12
reaction energy: 1 ± 1 kcal/mol
barrier: 31 ± 1 kcal/mol

reactant: C1=CCC=C1.NCc1ccc(N)cc1
product: Nc1ccc(CNC2CC=CC2)cc1
reaction energy: -14 ± 1 kcal/mol
barrier: 86 ± 1 kcal/mol


reactant: C1=CCC=C1.NCCO
product: OCCNC1C=CCC1
reaction energy: -13 ± 1 kcal/mol
barrier: 46 ± 1 kcal/mol

reactant: C1=CCC=C1.NCCO
product: N[C@@H](CO)[C@H]1C=CCC1
reaction energy: -21 ± 1 kcal/mol
barrier: 53 ± 2 kcal/mol

reactant: C1=CCC=C1.NCCO
product: NC[C@@H](O)[C@@H]1C=CCC1
reaction energy: -21 ± 1 kcal/mol
barrier: 55 ± 2 kcal/mol

reactant: C1=CCC=C1.NCCO
product: NCCOC1C=CCC1
reaction energy: -9 ± 1 kcal/mol
barrier: 55 ± 1 kcal/mol